Loss of hydrogen, calculated barrier and reaction energy (gas phase, electronic energies; products apart; closed-shell steps only; machine-learned potential, ±2 kJ/mol)

(barrier, reaction energy; kJ/mol)
- C[C@@H]([SiH3])[C@H](CO)C(O)O → C[C@H]1[SiH2]O[C@H](O)[C@H]1CO.[H][H]: 197, -34
- CO[C@@H](O)[C@@H](O)[C@@H](C)C(C)C → CO[C@H]1O[C@]1(O)[C@@H](C)C(C)C.[H][H]: 315, +161
- CBC(C)CO → CBC(C)C=O.[H][H]: 376, +89
- CC(C)C(=S)NO → CC1(C)S/C1=N\O.[H][H]: 333, +186
- CN(O)CC1C=CCS1 → C=[N+]([O-])CC1C=CCS1.[H][H]: 260, +137
- CC(C)(C[SiH2]S)NS → CC1(C)C[SiH](S)SN1.[H][H]: 226, -22